Lowest calculated barriers found (gas phase, no zero-point energy; products in contact)

Reactant: CN(C)CCC(=O)[O-]
Product: CN(C)C/C=C(\[O-])O
Reaction energy: 20.2 ± 0.6 kcal/mol
Barrier: 53.6 ± 0.6 kcal/mol

Reactant: CN(C)CCC(=O)[O-]
Product: C=NC.CCC(=O)[O-]
Reaction energy: 6.5 ± 0.6 kcal/mol
Barrier: 76.0 ± 0.6 kcal/mol

Reactant: CN(C)CCC(=O)[O-]
Product: C=NCCC(=O)O.[CH3-]
Reaction energy: 60.3 ± 0.6 kcal/mol
Barrier: 77.9 ± 0.7 kcal/mol

---

Reactant: CC(S)C(=O)[O-]
Product: CC([S-])C(=O)O
Reaction energy: -5.2 ± 0.4 kcal/mol
Barrier: 1.5 ± 0.4 kcal/mol

Reactant: CC(S)C(=O)[O-]
Product: CC1OC1=O.[SH-]
Reaction energy: 42.5 ± 0.4 kcal/mol
Barrier: 45.9 ± 0.4 kcal/mol

Reactant: CC(S)C(=O)[O-]
Product: C=CC(=O)O.[SH-]
Reaction energy: 11.6 ± 0.4 kcal/mol
Barrier: 50.1 ± 0.4 kcal/mol

Reactant: CC(S)C(=O)[O-]
Product: C/C(S)=C(\[O-])O
Reaction energy: 21.5 ± 0.4 kcal/mol
Barrier: 50.8 ± 0.4 kcal/mol

---

Reactant: O=C([O-])CCC1CC1
Product: [CH2-]CC1CCC(=O)O1
Reaction energy: 40.9 ± 0.3 kcal/mol
Barrier: 48.0 ± 0.4 kcal/mol

Reactant: O=C([O-])CCC1CC1
Product: [CH2-]C1CCC(=O)OC1
Reaction energy: 41.9 ± 0.4 kcal/mol
Barrier: 48.2 ± 0.4 kcal/mol

Reactant: O=C([O-])CCC1CC1
Product: [O-]/C(O)=C\CC1CC1
Reaction energy: 24.1 ± 0.3 kcal/mol
Barrier: 55.1 ± 0.3 kcal/mol

Reactant: O=C([O-])CCC1CC1
Product: CC/C=C\CC(=O)[O-]
Reaction energy: -7.8 ± 0.3 kcal/mol
Barrier: 60.0 ± 0.4 kcal/mol

Reactant: O=C([O-])CCC1CC1
Product: C=CCCCC(=O)[O-]
Reaction energy: -6.4 ± 0.3 kcal/mol
Barrier: 63.7 ± 2.0 kcal/mol

Reactant: O=C([O-])CCC1CC1
Product: C=C([O-])O.C=C1CC1
Reaction energy: 58.5 ± 0.3 kcal/mol
Barrier: 74.0 ± 0.3 kcal/mol

Reactant: O=C([O-])CCC1CC1
Product: O=C1CC[CH-]CCO1
Reaction energy: 45.3 ± 2.0 kcal/mol
Barrier: 77.9 ± 2.0 kcal/mol

Reactant: O=C([O-])CCC1CC1
Product: [O-][C@]12CC[C@H]1CCO2
Reaction energy: 31.9 ± 0.3 kcal/mol
Barrier: 80.3 ± 2.0 kcal/mol

---

Reactant: CC(Br)C(=O)[O-]
Product: CC1OC1=O.[Br-]
Reaction energy: 11.9 ± 0.6 kcal/mol
Barrier: 33.0 ± 0.6 kcal/mol

Reactant: CC(Br)C(=O)[O-]
Product: C=CC(=O)O.[Br-]
Reaction energy: -5.8 ± 0.5 kcal/mol
Barrier: 33.6 ± 0.4 kcal/mol

Reactant: CC(Br)C(=O)[O-]
Product: C/C(Br)=C(/[O-])O
Reaction energy: 24.9 ± 0.4 kcal/mol
Barrier: 49.4 ± 0.4 kcal/mol

---

Reactant: C=C(C)C(C[SiH3])C(=O)[O-]
Product: C=C(C)/C(C[SiH3])=C(/[O-])O
Reaction energy: 12.8 ± 0.6 kcal/mol
Barrier: 53.4 ± 0.6 kcal/mol

---

Reactant: CN(C)CC(F)C(=O)[O-]
Product: CN(C)/C=C/C(=O)[O-].F
Reaction energy: -15.8 ± 0.6 kcal/mol
Barrier: 42.9 ± 0.6 kcal/mol

Reactant: CN(C)CC(F)C(=O)[O-]
Product: CN(C)C/C(F)=C(/[O-])O
Reaction energy: 27.7 ± 0.6 kcal/mol
Barrier: 52.7 ± 0.6 kcal/mol

Reactant: CN(C)CC(F)C(=O)[O-]
Product: C=NC.CC(F)C(=O)[O-]
Reaction energy: 4.7 ± 0.6 kcal/mol
Barrier: 74.3 ± 0.6 kcal/mol

Reactant: CN(C)CC(F)C(=O)[O-]
Product: CN(C)/C=C/F.O=[C-]O
Reaction energy: 59.8 ± 0.7 kcal/mol
Barrier: 80.0 ± 0.8 kcal/mol

Reactant: CN(C)CC(F)C(=O)[O-]
Product: C=NCC(F)C(=O)O.[CH3-]
Reaction energy: 67.4 ± 0.7 kcal/mol
Barrier: 85.6 ± 0.7 kcal/mol